Computed reactions, easiest found (gas phase, electronic energies; reactants and products apart; from a machine-learned potential)

Reactions of C=C(O)C(=C)Br

| product | barrier (kJ/mol) | reaction energy (kJ/mol) | kind |
|---|---|---|---|
| OC1=C(Br)CC1 | 173 ± 2 | 21 ± 2 | ring closure (ring of 4) |
| C=C(Br)C(C)=O | 246 ± 2 | -42 ± 2 | [1,3] hydrogen shift |
| Br.C#CC(=C)O | 258 ± 2 | 141 ± 2 | loss of hydrogen bromide |

Reactions of C=CC(=O)CN.O/C=C(/Cl)CO

| product | barrier (kJ/mol) | reaction energy (kJ/mol) | kind |
|---|---|---|---|
| C=C[C@](O)(CN)[C@@](Cl)(C=O)CO | 77 ± 4 | -75 ± 4 | addition |
| NCC1=CC[C@](Cl)(CO)[C@H](O)O1 | 89 ± 4 | -146 ± 4 | [4+2] cycloaddition |
| C=C/C(=C/N)O[C@H](O)[C@H](Cl)CO | 149 ± 4 | -71 ± 4 | addition |